Lowest calculated barriers found (electronic energies, gas phase; products apart, ions in contact; machine-learned potential)

reaction, barrier, reaction energy (kcal/mol)
CN(C)CCC(=O)Cl -> C[NH+](C)C/C=C(\[O-])Cl | 44.7 ± 0.6 | 19.2 ± 0.6
CN(C)CCC(=O)Cl -> CN(C)C/C=C(\O)Cl | 45.0 ± 0.6 | 13.3 ± 0.6
CN(C)CCC(=O)Cl -> CN(C)CC=C=O.Cl | 45.2 ± 0.6 | 28.9 ± 0.6
CN(C)CCC(=O)Cl -> C[NH+](C)CC=C=O.[Cl-] | 49.2 ± 0.6 | 14.7 ± 0.6
CN(C)CCC(=O)Cl -> CN(C)C(Cl)CC=O | 60.4 ± 0.6 | 6.3 ± 0.6
CN(C)CCC(=O)Cl -> CN(C)C/C=C(/O)Cl | 77.4 ± 0.6 | 20.4 ± 0.6
C/C=C1\[C@@H](N)[C@@]1(C)SC -> CC/C(C=N)=C(/C)SC | 38.1 ± 2.1 | -23.8 ± 0.6